Computed reactions and their energies (electronic energies, gas phase; reactants and products apart; from a machine-learned potential, ±2 kJ/mol)

CP([CH:2](CO)[O:1]C)[OH:3] → C/[P+](=[CH:2]/CO)[O-:3].C[OH:1] (loss of methanol): broken O1–C2, O3–H4; formed O1–H4; ΔE = 74 kJ/mol

CP(O)[CH:2]([O:1]C)[CH2:3]O → CP(O)/[CH:2]=[CH:3]/O.C[OH:1] (loss of methanol): broken O1–C2, C3–H4; formed O1–H4; ΔE = 36 kJ/mol

CO[CH:1](P(C)O)[CH2:2][OH:3] → CO[C:1](P(C)O)=[CH2:2].[OH2:3] (loss of water): broken C1–H4, C2–O3; formed O3–H4; ΔE = 28 kJ/mol

COC(CO)[P:1]([CH3:2])[OH:3] → COC(CO)[P:1]=[O:3].[CH4:2] (loss of methane): broken P1–C2, O3–H4; formed C2–H4; ΔE = 91 kJ/mol

CP(O)[CH:2]([O:1]C)[CH2:3]O → CP(O)/[CH:2]=[CH:3]\O.C[OH:1] (loss of methanol): broken O1–C2, C3–H4; formed O1–H4; ΔE = 31 kJ/mol

CP(C(CO)[O:2][CH3:1])[OH:3] → CP(C(CO)[OH:2])[O:3][CH3:1] (rearrangement): broken C1–O2, O3–H4; formed C1–O3, O2–H4; ΔE = -1 kJ/mol


FC(F)(F)C[C:1](Cl)=[O:2].c1cc[cH:4]c([OH:3])c1 → FC(F)(F)C[C@@:1](Cl)([OH:2])[C@@H:4]1C=CC=CC1=[O:3] (addition): broken O3–H5; formed C1–C4, O2–H5; ΔE = 45 kJ/mol

FC(F)(F)[CH2:1]C(Cl)=[O:2].O[c:3]1cccc[cH:4]1 → O[C@@H:3]1C=CC=C[C@H:4]1[O:2]/C(Cl)=[CH:1]\C(F)(F)F (addition): broken C1–H5; formed O2–C4, H5–C3; ΔE = 181 kJ/mol

O=C(Cl)[CH2:1]C(F)(F)F.Oc1c[cH:3]cc[cH:2]1 → O=C(Cl)[C@H:1](C(F)(F)F)[C@H:2]1C=C[CH2:3]C=C1O (addition): broken C1–H4; formed C1–C2, H4–C3; ΔE = 50 kJ/mol


COCC[C:1](Cl)=[O:2].[ClH:3] → COCC[C:1](Cl)([OH:2])[Cl:3] (addition): broken Cl3–H4; formed C1–Cl3, O2–H4; ΔE = -6 kJ/mol

O=C(Cl)CC[O:1][CH3:2].[ClH:3] → O=C(Cl)CC[OH:1].[CH3:2][Cl:3] (exchange): broken O1–C2, Cl3–H4; formed O1–H4, C2–Cl3; ΔE = -20 kJ/mol

C[O:2][CH2:1]CC(=O)Cl.[ClH:3] → C[OH:2].O=C(Cl)C[CH2:1][Cl:3] (exchange): broken C1–O2, Cl3–H4; formed C1–Cl3, O2–H4; ΔE = -4 kJ/mol

COC[CH2:1][C:2](=O)Cl.[ClH:3] → COC[CH3:1].O=[C:2](Cl)[Cl:3] (exchange): broken C1–C2, Cl3–H4; formed C1–H4, C2–Cl3; ΔE = 44 kJ/mol

COC[CH2:1][C:2](Cl)=[O:3].[ClH:4] → COC[CH2:1][Cl:4].Cl[C:2][OH:3] (exchange): broken C1–C2, Cl4–H5; formed C1–Cl4, O3–H5; ΔE = 250 kJ/mol


O=C(Cl)CC[c:1]1cc[cH:2]cc1.[CH2:3]=[PH:4] → O=C(Cl)CC[C@@:1]12C=C[C@@H:2](C=C1)[PH:4][CH2:3]2 ([4+2] cycloaddition): formed C1–C3, C2–P4; ΔE = -27 kJ/mol

O=C(Cl)C[CH2:1]c1cccc[cH:2]1.[CH2:3]=[PH:4] → O=C(Cl)C/[CH:1]=C1/C=CC=C[CH:2]1[PH:4][CH3:3] (addition): broken C1–H5; formed C2–P4, H5–C3; ΔE = -7 kJ/mol

C=[PH:3].Cl[C:1](CCc1ccccc1)=[O:2] → C=[P:3][O:2][CH:1](Cl)CCc1ccccc1 (addition): broken P3–H4; formed C1–H4, O2–P3; ΔE = -88 kJ/mol

C=[PH:3].O=C(Cl)CCc1ccc[cH:1][cH:2]1 → C=[P:3][CH:2]1C(CCC(=O)Cl)=CC=C[CH2:1]1 (addition): broken P3–H4; formed C1–H4, C2–P3; ΔE = 27 kJ/mol